Computed reactions and their energies (electronic energies, gas phase; products apart, ions in contact; closed-shell steps only; ±0.019 eV)

{"reactant": "CC/C(C#CO)=C\\CO", "reactions_ev": [{"product": "CC/C(C=C=O)=C\\CO", "reaction_energy": -1.35}, {"product": "C=C/C(C#CO)=C\\C.O", "reaction_energy": 0.34, "type": "loss of water"}, {"product": "CCC(=C=CO)C1CO1", "reaction_energy": 0.14}, {"product": "CC[C@@H](C#CO)[C@H]1CO1", "reaction_energy": 0.56}]}

* * *

{"reactant": "C=C(P)/C=C/S", "reactions_ev": [{"product": "PC1=CC(S)C1", "reaction_energy": 0.42, "type": "ring closure (ring of 4)"}, {"product": "C=C(P)C1CS1", "reaction_energy": 0.06}, {"product": "C=C(P)CC=S", "reaction_energy": 0.2, "type": "[1,3] hydrogen shift"}, {"product": "C/C(P)=C\\C=S", "reaction_energy": -0.11, "type": "[1,5] hydrogen shift"}]}

* * *

{"reactant": "C[C@@]12OC[C@@H](O1)[C@H](Cl)O2", "reactions_ev": [{"product": "CC1=[O+]C(C=O)CO1.[Cl-]", "reaction_energy": 1.04, "type": "loss of chloride"}, {"product": "C=C1O[C@@H](Cl)[C@@H](CO)O1", "reaction_energy": 0.58}]}

* * *

{"reactant": "C=C=C1CC(=S)[SiH2]C1C=N", "reactions_ev": [{"product": "C=C=C1C=C([S-])[SiH2]C1C=[NH2+]", "reaction_energy": 0.71, "type": "[1,5] hydrogen shift"}, {"product": "S=C1CC#CCN/C=C/[SiH2]1", "reaction_energy": 0.51, "type": "[3,3] sigmatropic shift"}, {"product": "C=C=C1CC(=S)[SiH2]/C1=C\\N", "reaction_energy": -0.12, "type": "[1,3] hydrogen shift"}]}